Calculated relative energies of isomers, kcal/mol (gas phase, electronic energies; best shapes found; machine-learned potential, ±0.5 kcal/mol)

isomer,energy
C[C@H]1C[SiH2][C@H](O)C1,0.0
CC(C)C[SiH]1CO1,0.7
CC(C)C[SiH2]C=O,10.1
CC(C)C/[SiH]=C/O,35.2
CC(C)C/[SiH]=C\O,35.2

isomer,energy
O=CC1(Br)COP(Br)O1,0.0
O=CC(Br)(Br)COP=O,13.1
O=C(Br)C1(Br)COPO1,23.1
O=C(Br)C(=O)COPBr,24.3